Retro-[4+2] cycloaddition: 12 computed examples (gas phase, electronic energies; products apart; closed-shell steps only)

(barrier, reaction energy; kJ/mol)
C=C1CN=CCC1C>>C=C=CC.C=CN=C  329 ± 2  240 ± 2
C[C@@]12C=C(CN[C@@H]1Cl)CO2>>C=C1C=C(C)OC1.N=CCl  72 ± 3  -119 ± 3
CC1=C=C(N)NP(C)O1>>CC(=O)C#CN.CP=N  170 ± 3  167 ± 3
CC1CC=C=C(Cl)S1>>C#CC(=S)Cl.C=CC  178 ± 2  100 ± 2
FC1N=CCCO1>>C=C/N=C/F.C=O  226 ± 2  149 ± 2
C#CC1=NCC(C)(F)CC1>>C#CC(=C)N=C.C=C(C)F  302 ± 3  197 ± 3
CC1=NSC(C)(N)O/C1=C/N>>CC(=C=CN)N=S.CC(N)=O  230 ± 9  177 ± 9
CC1=C[C@@H]([SiH3])CC[C@@H]1C>>C/C=C(C)\C=C\[SiH3].C=C  298 ± 3  176 ± 3
CC1C=COSC1>>C/C=C/C=O.C=S  156 ± 2  75 ± 2
COC1(C#N)CCC=CO1>>C=C(C#N)OC.C=CC=O  209 ± 3  126 ± 3
CC1C=CC(=O)CO1>>C/C=C\C=C=O.C=O  268 ± 2  149 ± 1
SC1=CSC(Cl)(Cl)CS1>>C=C(Cl)Cl.S=CC(=S)S  205 ± 3  138 ± 3